Easiest reactions found, calculated (gas phase, no zero-point energy; products apart)

C=C=C(C)CC#N

| product | barrier (kcal/mol) | reaction energy (kcal/mol) |
|---|---|---|
| C=C=NCC#CC | 52.2 ± 0.5 | 30.9 ± 0.5 |
| C=C=C=C.C=C=N | 79.5 ± 0.5 | 59.7 ± 0.5 |
| C=C=C(C)C1C=N1 | 79.8 ± 2.1 | 42.1 ± 0.5 |
| C=C=C1C[C]NC1 | 89.3 ± 2.1 | 40.1 ± 0.5 |